Isomers by computed energy, kcal/mol (gas phase, electronic energies; best shapes found; from a machine-learned potential)

C=CC(=O)CSC=O < C=C(C=O)C(=O)CS < C=C(C=O)/C(O)=C/S < C=C(C=O)C1(O)CS1 < O=CC1=C([O-])C[SH+]C1
0.0, 4.9 ± 0.6, 9.3 ± 0.6, 12.8 ± 0.6, 30.2 ± 0.6

---

C[C@@H]1[C@H](O)CC(Br)=N[C@@]1(O)Cl < C[C@@H](C(=O)Cl)[C@H](O)CC(=N)Br < C=C[C@H](O)C[C@@H](Br)/N=C(/O)Cl
0.0, 1.0 ± 0.8, 20.7 ± 0.8

---

CC(C(=O)O)N(O)C=S < CC(C(=O)O)/[N+]([O-])=C\S < CC1N(C=S)OC1(O)O < CC1C(=O)OSCN1O
0.0, 14.2 ± 0.6, 24.2 ± 0.6, 24.7 ± 0.6

---

CC(C)=N/C=C(\C)P < C=C(C)/N=C/C(C)P < C=C(C)/N=C\C(C)P < CC1(P)C=NC1(C)C
0.0, 2.6 ± 0.6, 5.2 ± 0.6, 8.9 ± 0.6

---

CC(C=O)/C=C/CCO < O=CC/C=C/CCCO < O=CC/C=C\CCCO < OCC/C=C/[C@@H]1C[C@@H]1O
0.0, 0.8 ± 0.4, 0.9 ± 0.4, 15.8 ± 0.4

---

C[C@@H]1CC(=O)[C@H](C)CO1 < C/C=C(/CCC)OC=O < C/C=C1/CC(C)OCO1 < CC1=CCC(C)OCO1 < C/C=C(/CC(C)=O)OC < C/C=C(/C=C/C)OCO < C=CC/C(=C/C)OCO < CC=C=CC(C)OCO < CCC1=[O+][CH-]OC(C)C1
0.0, 6.7 ± 0.4, 15.2 ± 0.4, 15.6 ± 0.4, 20.1 ± 0.4, 28.5 ± 0.4, 32.6 ± 0.4, 43.3 ± 0.4, 63.6 ± 0.4

---

O[C@@H]1CN[C@@H](Cl)C1 < CC(Cl)NCC=O < CC(Cl)N/C=C/O
0.0, 5.6 ± 0.5, 19.7 ± 0.5

---

CC(O)(Cl)[N+](=O)[O-] < CC(=O)N(O)OCl < CC1(O)OON1Cl < CC(O)(Cl)N1OO1
0.0, 45.5 ± 0.5, 68.0 ± 0.5, 74.4 ± 0.5

---

COC[C@@H]1C[C@H]1[C@@H]1CCCO1 < C=C(/C=C/CCO)CCOC < C=C(C/C=C/CCO)COC < C=C(/C=C\CCCO)COC < COC[C@@H]1C[C@H]1/C=C/CCO
0.0, 0.5 ± 0.4, 4.2 ± 0.4, 5.1 ± 0.4, 9.5 ± 0.4

---

C=C(/C=C/OC(F)(F)F)CCl < FC(F)(F)OC/C=C\C=C\Cl < FC(F)(F)O/C=C/[C@@H]1C[C@H]1Cl
0.0, 1.4 ± 0.8, 11.0 ± 0.8